Loss of acetic acid: 12 computed examples (gas phase, no zero-point energy; products apart; closed-shell steps only; ±0.7 kcal/mol)

(reaction energy; kcal/mol)
CC(=O)O/N=C/Oc1ccccc1>>CC(=O)O.N#COc1ccccc1  -23.8
CC(=O)OC(F)Cc1ccc(Cl)cc1>>CC(=O)O.F/C=C/c1ccc(Cl)cc1  +20.9
C#CC/C=N/OC(C)=O>>C#CCC#N.CC(=O)O  -32.4
CC(=O)O[C@H](F)C[C@H]1CO1>>CC(=O)O.F/C=C\C1CO1  +21.6
C=C(C)/C=N/OC(C)=O>>C=C(C)C#N.CC(=O)O  -31.5
C=CC/C=N/OC(C)=O>>C=CCC#N.CC(=O)O  -35.3
CC(=O)O/N=C/C(F)(F)F>>CC(=O)O.N#CC(F)(F)F  -25.8
CC(=O)O/N=C/C1CCC1>>CC(=O)O.N#CC1CCC1  -35.6
COC(=O)/C=N/OC(C)=O>>CC(=O)O.COC(=O)C#N  -28.5
CC(=O)O/N=C/CCO>>CC(=O)O.N#CCCO  -33.3
CC(=O)O/N=C/S>>CC(=O)O.N#CS  -30.9
CC(=O)O/N=C/C(C)(C)C>>CC(=O)O.CC(C)(C)C#N  -35.5